Calculated reactions (gas phase, no zero-point energy; closed-shell steps only; ±0.5 kcal/mol)

reaction, barrier (kcal/mol)
NOCC(Br)CO -> Br.NO/C=C/CO | 52.5
NOCC(Br)CO -> Br.NOCCC=O | 53.5
NOCC(Br)CO -> NOCC(O)CBr | 60.0
NOCC(Br)CO -> NOC(Br)CCO | 62.1
NOCC(Br)CO -> C=C(Br)CON.O | 74.0
NOCC(Br)CO -> C=O.NOCCBr | 97.5
COCOC(C)NOC -> C/C=N\OC.COCO | 54.5
COCOC(C)NOC -> CNC(OC)OCOC | 87.0